Calculated reactions, lowest barriers found (gas phase, no zero-point energy; products apart; closed-shell steps only; ±3 kJ/mol)

# C=C/C(COc1ccccc1)=[O+]/COC

| product | reaction energy (kJ/mol) | barrier (kJ/mol) | kind |
|---|---|---|---|
| C=C/C(=C/Oc1ccccc1)OC[OH+]C | +14 | 114 | [1,5] hydrogen shift |

# C=C(C)Cc1cccc(C(=O)O)c1

| product | reaction energy (kJ/mol) | barrier (kJ/mol) | kind |
|---|---|---|---|
| C=C(C)Cc1ccccc1.O=C=O | -9 | 309 | loss of carbon dioxide |

# CCCC(=O)C(O)CF

| product | reaction energy (kJ/mol) | barrier (kJ/mol) | kind |
|---|---|---|---|
| CCC[C@]1(O)O[C@H]1CF | +86 | 218 |  |
| C=C(O)C(=O)CCC.F | +17 | 261 | loss of hydrogen fluoride |
| C=C.C=C(O)C(O)CF | +166 | 265 | loss of ethylene |
| CC/C=C(/O)C(O)CF | +48 | 305 | [1,3] hydrogen shift |
| CCC/C(O)=C(\O)CF | +51 | 312 | [1,3] hydrogen shift |
| CC/C=C(\O)C(O)CF | +51 | 313 | [1,3] hydrogen shift |
| CCCC(=O)/C=C/F.O | +55 | 321 | loss of water |
| CCCC=O.O=CCF | +102 | 437 |  |